Calculated reactions, lowest barriers found (electronic energies, gas phase; products apart; closed-shell steps only; from a machine-learned potential, ±3 kJ/mol)

product, barrier, reaction energy (kJ/mol)

# CCNC(C)(CN)C(C)C
CC/N=C(\C)CN.CCC	411	54